[R]C(=C)COC=CO ([3,3] sigmatropic shift): calculated barriers for 6 substituents R (electronic energies, gas phase; lowest routes found; machine-learned potential)

R = mercapto: C=C(S)CO/C=C/O → C=C(S)CC(O)C=O

| R | barrier (kJ/mol) | reaction energy (kJ/mol) |
|---|---|---|
| bromo | 108 ± 2 | -98 ± 2 |
| H | 111 ± 1 | -96 ± 1 |
| methoxycarbonyl | 123 ± 2 | -98 ± 2 |
| mercapto | 126 ± 2 | -93 ± 2 |
| aminomethyl | 134 ± 3 | -100 ± 3 |
| dimethylphosphino | 138 ± 3 | -96 ± 3 |